Addition, calculated barrier and reaction energy (electronic energies, gas phase; relative to separate molecules; closed-shell steps only; from a machine-learned potential)

barrier, reaction energy in kcal/mol
CP(C)CN=C=N.[SiH4] → CP(C)C/N=C/N[SiH3]: 34.0 ± 0.6, -42.5 ± 0.6
C#[N+][O-].O=C1C=C(C2CCC2)C(=O)N1 → O=C1C=C(C2CCC2)C(=O)N1/C=N\O: 31.1 ± 1.0, -27.1 ± 1.0
CCN=C=N.CS → CCNC(=N)CS: 72.9 ± 0.5, -24.0 ± 0.5
C=CN(C)C.N=C=NCC(F)(F)F → C[C@@H]([C@H](N=C=N)C(F)(F)F)N(C)C: 46.6 ± 0.9, -19.3 ± 0.9
N#Cc1ccc(CN=C=N)cc1.O → N#CC1=CC=C(CN=C=N)C(O)C1: 72.3 ± 0.9, 18.1 ± 0.9
C=CC(=C)C.N=C=NCCCO → C=CC(C)(C)C(=N)/N=C/CCO: 43.5 ± 0.9, -18.2 ± 0.8
C=CN(C)C.N=C=NCC1CC1 → CC(C(=N)/N=C/C1CC1)N(C)C: 43.6 ± 0.8, -19.8 ± 0.8
C=[N+]=[N-].CN(C)C1=CC(=O)NC1=O → C[N+](C)(CN=[N-])C1=CC(=O)NC1=O: 43.3 ± 2.2, 37.4 ± 2.2
C=[N+]=[N-].N=C=NCC1CCC1 → C=[N+]([NH-])C(=N)/N=C/C1CCC1: 42.5 ± 0.9, 5.6 ± 0.8
CC(=O)CN=C=N.O=CO → CC(=O)CNC(=N)OC=O: 13.9 ± 0.7, -17.3 ± 0.7